Computed reactions, easiest found (gas phase, no zero-point energy; products apart; machine-learned potential)

reaction, barrier, reaction energy (kcal/mol)
CCB(OC)C(Cl)(C[SiH3])N=O>>CCB(OC)O/N=C(/Cl)C[SiH3]  20.0 ± 0.8  -41.5 ± 0.8
CCB(OC)C(Cl)(C[SiH3])N=O>>CC[B-]1(OC)O[NH+]2[SiH2]CC21Cl  40.8 ± 2.1  -11.3 ± 0.8
CCB(OC)C(Cl)(C[SiH3])N=O>>CCB(OC)/C(C[SiH3])=[N+](\[O-])Cl  42.4 ± 0.8  15.4 ± 0.8
CCB(OC)C(Cl)(C[SiH3])N=O>>CCB(OC)C1(Cl)C[SiH2]ON1  44.7 ± 2.1  -42.8 ± 0.8
CCB(OC)C(Cl)(C[SiH3])N=O>>C=[O+][BH-](CC)C(Cl)(C[SiH3])N=O  65.0 ± 0.8  45.9 ± 0.8
CCB(OC)C(Cl)(C[SiH3])N=O>>CCB(OC)/C(Cl)=[N+](\[O-])[SiH2]C  80.2 ± 0.8  -23.9 ± 0.8
CC1C=C(O)N(O)C1>>CC1=CC(O)=NC1.O  40.8 ± 2.1  -38.4 ± 0.6
CC1C=C(O)N(O)C1>>C[C@H]1CN=C(O)[C@H]1O  45.3 ± 2.1  -42.6 ± 0.6
CC1C=C(O)N(O)C1>>CC1C=NC(O)=C1.O  50.4 ± 2.1  -27.5 ± 0.6
CC1C=C(O)N(O)C1>>CC1CC(=O)N(O)C1  57.3 ± 0.6  -22.4 ± 0.6
CC1C=C(O)N(O)C1>>C[C@H]1CN2O[C@@]2(O)C1  57.7 ± 0.6  -3.1 ± 0.6
CC1C=C(O)N(O)C1>>CC(C=C=O)CNO  77.5 ± 0.6  11.9 ± 0.6
CC1C=C(O)N(O)C1>>CC(C)/C=C(/O)N=O  112.7 ± 0.6  11.5 ± 0.6